Computed reactions, easiest found (electronic energies, gas phase; products apart; machine-learned potential)

{"reactant": "C=C(C)/C(CCC)=C(/[SiH3])CC", "reactions_kcal_mol": [{"product": "C/C=C(\\[SiH3])C(CCC)=C(C)C", "barrier": 40.2, "reaction_energy": -1.8, "error": 0.8, "type": "[1,5] hydrogen shift"}, {"product": "CC[C@@H]1C(=C(C)C)[C@@]1([SiH3])CC", "barrier": 69.0, "reaction_energy": 10.9, "error": 2.1}, {"product": "C.C=C=C(CCC)/C([SiH3])=C/C", "barrier": 88.9, "reaction_energy": 29.9, "error": 0.8, "type": "loss of methane"}]}

{"reactant": "CC(C)CC#CC(=O)CN", "reactions_kcal_mol": [{"product": "C=N.CC(C)CC=C=C=O", "barrier": 52.6, "reaction_energy": 30.4, "error": 0.7}, {"product": "C=C=CC(=O)CN.C=CC", "barrier": 65.2, "reaction_energy": 23.9, "error": 0.8, "type": "loss of propene"}, {"product": "CC(C)CC1=CC(=O)CN1", "barrier": 82.1, "reaction_energy": -37.2, "error": 0.7}]}

{"reactant": "CC1(CN[SiH3])CNCS1", "reactions_kcal_mol": [{"product": "C=NCC(C)(S)CN[SiH3]", "barrier": 51.9, "reaction_energy": 14.5, "error": 0.6}, {"product": "C=C(CN[SiH3])CNCS", "barrier": 71.2, "reaction_energy": 21.2, "error": 0.7}, {"product": "C/C(=C\\NCS)CN[SiH3]", "barrier": 80.4, "reaction_energy": 15.9, "error": 2.1}, {"product": "[CH2-][SH+]C1(C)CN[SiH2]NC1", "barrier": 83.9, "reaction_energy": 31.7, "error": 0.6}, {"product": "C=NCSC(C)CN[SiH3]", "barrier": 99.7, "reaction_energy": 19.4, "error": 0.6}, {"product": "C=N[SiH3].CC1CNCS1", "barrier": 103.5, "reaction_energy": 27.8, "error": 0.6}]}

{"reactant": "C[C@@H]1CN[C@@H]1N", "reactions_kcal_mol": [{"product": "CC(C=N)CN", "barrier": 54.2, "reaction_energy": -7.8, "error": 0.4}, {"product": "CC1C=NC1.N", "barrier": 63.8, "reaction_energy": 16.6, "error": 0.4, "type": "loss of ammonia"}, {"product": "C[C-]1C[NH2+]C1N", "barrier": 82.9, "reaction_energy": 60.0, "error": 0.4, "type": "hydrogen shift"}]}